Computed activation energies (gas phase, electronic energies; relative to separate molecules; closed-shell steps only; from a machine-learned potential)

reaction, barrier (kcal/mol)
C[C@@]12CO[C@@H]1[C@H]2O -> CC1(C=O)COC1 | 60 ± 1
C[C@@]12CO[C@@H]1[C@H]2O -> CC1=COC1CO | 65 ± 1
C[C@@]12CO[C@@H]1[C@H]2O -> C=O.CC1=CC1O | 67 ± 2
C1OP[C@@H]2O[C@H]12.CC#C/C=C/N -> CC=C=C[C@@H](N)P1OC[C@H]2O[C@H]21 | 31 ± 1
C1OP[C@@H]2O[C@H]12.CC#C/C=C/N -> CC#C[C@@H](C=N)P1C[C@H](O)CO1 | 43 ± 1
C1OP[C@@H]2O[C@H]12.CC#C/C=C/N -> CC=C=C[C@H](N)[C@@]12O[C@@H]1COP2 | 53 ± 1
C1OP[C@@H]2O[C@H]12.CC#C/C=C/N -> CC1=C=C[C@@H](N)O[C@H]2POC[C@@H]12 | 59 ± 1
C=C[C@@H](C)[C@](C)(N)CO -> C/C=C\C.CC(=N)CO | 51 ± 1
C=C[C@@H](C)[C@](C)(N)CO -> C[C@@H]1[C@@H](C)OC[C@@]1(C)N | 56 ± 1
C=C[C@@H](C)[C@](C)(N)CO -> C/C=C/C.C=C(N)CO | 62 ± 1
C=C[C@@H](C)[C@](C)(N)CO -> C/C(N)=C\O.C/C=C\C | 65 ± 1
C=C[C@@H](C)[C@](C)(N)CO -> C[C@@H]1CCOC[C@@]1(C)N | 68 ± 1
C=C[C@@H](C)[C@](C)(N)CO -> C=C[C@@H](C)[C@H](C)N.C=O | 94 ± 1
C=C[C@@H](C)[C@](C)(N)CO -> C[C@@H]1CCN[C@]1(C)CO | 99 ± 1
CO[SiH2]N.Cc1nsc(=O)o1 -> CO[Si@@H](N)O[C@@H]1OC(C)=NS1 | 32 ± 1
CO[SiH2]N.Cc1nsc(=O)o1 -> CO[Si@@H](N)O[C@H]1OC(C)=NS1 | 32 ± 1
CO[SiH2]N.Cc1nsc(=O)o1 -> CO[Si@@H](N)N1SC(=O)O[C@H]1C | 40 ± 1
CO[SiH2]N.Cc1nsc(=O)o1 -> CO[SiH2]NC1(O)OC(C)=NS1 | 45 ± 1